Substitution at carbon: 10 computed examples (electronic energies, gas phase; relative to the pair in contact; products in contact; ±0.6 kcal/mol)

(barrier, reaction energy; kcal/mol)
CC(Br)CC#N.[O-]O → CC(CC#N)OO.[Br-]: 3, -48
COCCBr.[OH-] → COCCO.[Br-]: 5, -48
COc1ccc(CCBr)cc1.[F-] → COc1ccc(CCF)cc1.[Br-]: 7, -29
ClCCBr.[O-]O → OOCCBr.[Cl-]: 8, -45
COC(C)Br.[N-]=[N+]=[N-] → COC(C)N=[N+]=[N-].[Br-]: 8, -17
CS(=O)CCBr.C[O-] → COCCS(C)=O.[Br-]: 9, -42
CC(Br)CCl.[F-] → CC(F)CCl.[Br-]: 11, -31
BrCCc1cccs1.[Cl-] → ClCCc1cccs1.[Br-]: 14, -5
ClCCBr.[Br-] → BrCCBr.[Cl-]: 22, 6
CSCCBr.[F-] → CF.[S-]CCBr: 27, 3